Calculated reaction energies (gas phase, no zero-point energy; reactants and products apart; closed-shell steps only)

# CCCSC(C)(C)O
* CC(C)=O.CCCS, reaction energy 44 ± 2 kJ/mol
* C=C(C)SCCC.O, reaction energy 66 ± 2 kJ/mol
* C=CC.CC(C)(O)S, reaction energy 95 ± 2 kJ/mol
* CCC[S+](O)[C-](C)C, reaction energy 192 ± 2 kJ/mol
* C.CCCSC(C)=O, reaction energy 1 ± 2 kJ/mol

# C[C@]1(O)OC[C@]1(O)S
* C[C@@]1(O)S[C@@]1(O)CO, reaction energy -29 ± 2 kJ/mol
* CC(=O)C(O)(S)CO, reaction energy -65 ± 2 kJ/mol
* CC1(O)OCC1=S.O, reaction energy 65 ± 2 kJ/mol

# C=COC(C)Br.C[SiH]1C=NC1
* C[C@H](Br)OCC[C@@H]1N=C[Si@H]1C, reaction energy -109 ± 3 kJ/mol
* C[C@H](Br)OCC[C@H]1N=C[Si@H]1C, reaction energy -104 ± 3 kJ/mol
* C[C@H](Br)O[C@@H](C)[C@@H]1N=C[Si@H]1C, reaction energy -115 ± 3 kJ/mol

# CSC(=O)/C(N=S)=C(/C)F
* C=C(F)/C(=N\S)C(=O)SC, reaction energy -67 ± 9 kJ/mol
* CSC(=O)C1=NSC1(C)F, reaction energy -75 ± 9 kJ/mol

# CC[C@H](CO)[C@@H](C)CO
* C=C(CC)C(C)CO.O, reaction energy 39 ± 2 kJ/mol
* C=C(C)C(CC)CO.O, reaction energy 38 ± 2 kJ/mol
* C=CC(CC)CO.CO, reaction energy 113 ± 2 kJ/mol
* C=O.CCCC(C)CO, reaction energy 82 ± 2 kJ/mol
* C=O.CCC(CC)CO, reaction energy 84 ± 2 kJ/mol
* CC[C@H](CO)[C@H](O)CC, reaction energy -8 ± 2 kJ/mol

# C=CC(C)(O)C/C(C=O)=C\P
* C=C[C@](C)(O)C[C@]1(C=O)CP1, reaction energy -2 ± 3 kJ/mol
* C=C(C=O)CP.C=CC(C)=O, reaction energy 51 ± 3 kJ/mol
* C[C@]1(O)CC2=CO[C@@H]1C[C@H]2P, reaction energy 166 ± 3 kJ/mol
* C=CC(C)(O)C/C(C=P)=C\O, reaction energy 9 ± 3 kJ/mol
* C/C(C=O)=C\P.C=CC(C)=O, reaction energy 44 ± 3 kJ/mol

# C[C@]1(F)C(=O)CN[C@@H]1N
* C/C(F)=C(\O)CNC=N, reaction energy 31 ± 3 kJ/mol
* CC(F)(C=N)C(=O)CN, reaction energy 33 ± 3 kJ/mol
* CC1=C(N)NCC1=O.F, reaction energy -40 ± 3 kJ/mol
* C=C1C(=O)CNC1N.F, reaction energy 50 ± 3 kJ/mol
* C[C@@]1(F)[C@@H](N)N2C[C@@]21O, reaction energy 138 ± 3 kJ/mol

# C[SiH](N)/C(=C/O)CS
* C=C(C=O)[SiH](C)N.S, reaction energy 58 ± 2 kJ/mol
* C=S.C[SiH](N)/C=C\O, reaction energy 121 ± 2 kJ/mol
* C[Si@H](N)[C@H](C=O)CS, reaction energy -14 ± 2 kJ/mol

# C=C[C@H]1N=C[C@@H](C)[C@H]1NC
* C=C[C-]1[NH+]=C[C@@H](C)[C@H]1NC, reaction energy 114 ± 3 kJ/mol
* C=C/C=N/C=C(/C)CNC, reaction energy 37 ± 3 kJ/mol
* C=CC/N=C\C(C)/C=N/C, reaction energy 59 ± 3 kJ/mol
* C=CC(/C=N/C)/N=C\CC, reaction energy 62 ± 3 kJ/mol

# CC/C=C1/CBCC1
* C=C1CCBC1CC, reaction energy 8 ± 2 kJ/mol
* BC/C(C=C)=C/CC, reaction energy 95 ± 2 kJ/mol
* B=C/C(=C/CC)CC, reaction energy 154 ± 2 kJ/mol
* C.C=CC1=CCBC1, reaction energy 59 ± 2 kJ/mol

# C[C@@](N)(N=O)[C@@](C)(N)O
* C/C(N)=N/O.CC(N)=O, reaction energy -97 ± 3 kJ/mol
* C/C(N)=N/O.CC(=N)O, reaction energy -52 ± 3 kJ/mol
* C=C(N)C(C)(N)O.N=O, reaction energy 127 ± 3 kJ/mol
* CC(=N)C(C)(N)N=O.O, reaction energy 60 ± 3 kJ/mol

# CCC(=N)[C@H](C)C[C@H](C)Cl
* C/C=C\C(C)C(=N)CC.Cl, reaction energy 90 ± 3 kJ/mol
* CC/C(N)=C(\C)CC(C)Cl, reaction energy 15 ± 3 kJ/mol
* C=C.C[C@@H](C=N)C[C@H](C)Cl, reaction energy 130 ± 3 kJ/mol
* C/C=C(/N)[C@H](C)C[C@H](C)Cl, reaction energy 20 ± 3 kJ/mol
* CC.C[C@@H](C#N)C[C@H](C)Cl, reaction energy 26 ± 3 kJ/mol